Easiest reactions found, calculated (gas phase, electronic energies; reactants and products apart; closed-shell steps only)

# C=C(Cl)C(CF)C(=O)CC
  C=C(Cl)C(=C)C(=O)CC.F   barrier 59 ± 1 kcal/mol, ΔE = 10 ± 1 kcal/mol  (loss of hydrogen fluoride)
  C=C(Cl)/C(CF)=C(/O)CC   barrier 64 ± 1 kcal/mol, ΔE = 8 ± 1 kcal/mol  ([1,3] hydrogen shift)
  CCC1=C(CF)C(Cl)CO1   barrier 69 ± 1 kcal/mol, ΔE = -5 ± 1 kcal/mol
  C=C(Cl)C(CF)/C(O)=C/C   barrier 74 ± 1 kcal/mol, ΔE = 9 ± 1 kcal/mol  ([1,3] hydrogen shift)

# C=C(COCC)CC(C)P
  C=C(C)CC(C)P.CC=O   barrier 51 ± 1 kcal/mol, ΔE = 3 ± 1 kcal/mol  (loss of acetaldehyde)
  C.C=C(CC=P)COCC   barrier 92 ± 2 kcal/mol, ΔE = 20 ± 1 kcal/mol  (loss of methane)
  C[C@@H](P)C[C@H]1CCCOC1   barrier 108 ± 1 kcal/mol, ΔE = -18 ± 1 kcal/mol

# C=[N+](C)[O-].C[Si](C)(C)CC(=O)F
  CN(CCC(=O)F)O[Si](C)(C)C   barrier 31 ± 1 kcal/mol, ΔE = -42 ± 1 kcal/mol